Calculated reactions, lowest barriers found (gas phase, no zero-point energy; relative to separate molecules; products apart, ions in contact; closed-shell steps only)

reaction, barrier, reaction energy (kJ/mol)
CC1(C(C=O)CN)CC1 >> C=N.CC1(/C=C/O)CC1  183 ± 3  127 ± 3
CC1(C(C=O)CN)CC1 >> CC1(/C(=C/O)CN)CC1  315 ± 3  10 ± 3
CC1(C(C=O)CN)CC1 >> CC1(C(=O)CCN)CC1  328 ± 3  -41 ± 3
CC1(C(C=O)CN)CC1 >> CC/C(C)=C(\C=O)CN  334 ± 3  -43 ± 3
CC1(C(C=O)CN)CC1 >> C=N.CC1(CC=O)CC1  414 ± 3  93 ± 3
C[C@H]1N[C@@H](N)N1.O=C(F)/C=C\F >> CC1NC(N)[NH+]1C(F)/C=C(/[O-])F  52 ± 4  13 ± 4
C[C@H]1N[C@@H](N)N1.O=C(F)/C=C\F >> C[C@H]1N[C@@H](N[C@@H](F)CC(=O)F)N1  165 ± 4  -122 ± 4
CO[C@@]1(F)C[C@@H](O)CO1 >> COC1=CC(O)CO1.F  174 ± 3  91 ± 3
CO[C@@]1(F)C[C@@H](O)CO1 >> COC1(F)C=CCO1.O  300 ± 3  60 ± 3
CO[C@@]1(F)C[C@@H](O)CO1 >> COCC(O)CC(=O)F  315 ± 3  -8 ± 3
CO[C@@]1(F)C[C@@H](O)CO1 >> COC1(F)CC=CO1.O  333 ± 3  49 ± 3
CO[C@@]1(F)C[C@@H](O)CO1 >> CO/C(F)=C/C(O)CO  367 ± 3  99 ± 3
CO[C@@]1(F)C[C@@H](O)CO1 >> COC(F)(CC=O)OC  374 ± 3  48 ± 3
CO[C@@]1(F)C[C@@H](O)CO1 >> COC(C)(F)OCC=O  381 ± 3  41 ± 3
CO[C@@]1(F)C[C@@H](O)CO1 >> C=C(O)CC(O)(F)OC  385 ± 3  7 ± 3
C#CC1=CN=C=CC1 >> C#C/N=C\C(=C)C#C  132 ± 2  0 ± 2
C#CC1=CN=C=CC1 >> C#CC1=CC[C]N=C1  200 ± 9  59 ± 9
C#CC1=CN=C=CC1 >> C#CC1C=C[C]N=C1  232 ± 2  67 ± 2
C#CC1=CN=C=CC1 >> C#CC1C=NC#CC1  264 ± 2  118 ± 2
C#CC1=CN=C=CC1 >> C#CC1=CC=C2NC12  275 ± 2  51 ± 2
C#CC1=CN=C=CC1 >> C#CC1=CN=CC1=C  276 ± 2  -182 ± 2
C=C=C(S)C1=C(C)C=CC1 >> C=C=C(S)C1C=CC=C1C  139 ± 3  16 ± 3
C=C=C(S)C1=C(C)C=CC1 >> C=C/C(S)=C1\C=CC=C1C  184 ± 3  -67 ± 3
C=C=C(S)C1=C(C)C=CC1 >> C=C=C1SC12CCC=C2C  207 ± 3  28 ± 3
C=C=C(S)C1=C(C)C=CC1 >> C=C1C(S)=C2CC1C=C2C  329 ± 3  157 ± 3
C=C(C#N)C#CCS >> CC(=C=C1CS1)C#N  210 ± 2  10 ± 2
C=C(C#N)C#CCS >> C=C=C=C(C#N)CS  251 ± 2  29 ± 2
C=C(C#N)C#CCS >> C=C(C#N)/C=C1\CS1  265 ± 9  -57 ± 2
C=C(C#N)C#CCS >> CC(=C=C=CS)C#N  294 ± 2  9 ± 2
C=C(C#N)C#CCS >> N#CC1C#CCSC1  327 ± 2  61 ± 2
C[Si@@]1([C@H](O)F)C[C@H]1F >> C=C[Si@](C)(F)[C@H](O)F  141 ± 3  -292 ± 2
C[Si@@]1([C@H](O)F)C[C@H]1F >> C[Si@@]1(CCF)O[C@@H]1F  165 ± 2  -132 ± 2
C[Si@@]1([C@H](O)F)C[C@H]1F >> C[Si@@]1(C=O)C[C@H]1F.F  186 ± 2  42 ± 2
C[Si@@]1([C@H](O)F)C[C@H]1F >> C[Si]1(C(O)F)C=C1.F  251 ± 2  39 ± 2
CC([O-])(F)OC=N >> CC(=O)[O-].N=CF  78 ± 2  -29 ± 2
C/C(=C\C(O)N=S)OSN >> CC(=O)CC(O)N=S.N=S  148 ± 9  75 ± 9
C/C(=C\C(O)N=S)OSN >> C/C(=C\C(O)=[NH+]/[S-])OSN  168 ± 9  -83 ± 9
C/C(=C\C(O)N=S)OSN >> C/C(=C\C(O)=N/S)OSN  209 ± 9  -118 ± 9
C[C@@H]1C(=S)C[C@@]1(O)F >> C/C=C(\S)CC(=O)F  140 ± 2  -73 ± 2
C[C@@H]1C(=S)C[C@@]1(O)F >> C=C(S)C(C)C(=O)F  152 ± 2  -66 ± 2
C[C@@H]1C(=S)C[C@@]1(O)F >> CC1C(=O)CC1=S.F  191 ± 2  43 ± 2
C[C@@H]1C(=S)C[C@@]1(O)F >> CC1=C(S)CC1(O)F  229 ± 2  16 ± 2
C[C@@H]1C(=S)C[C@@]1(O)F >> CC1C(=S)C=C1O.F  232 ± 2  59 ± 2
OC1=NC(CF)CC1=S >> O=C1NC(CF)CC1=S  187 ± 3  -33 ± 3
OC1=NC(CF)CC1=S >> OC1=NC(CF)C=C1S  269 ± 3  -2 ± 3
OC1=NC(CF)CC1=S >> C=C(S)/C(O)=N\C=C/F  275 ± 3  105 ± 3
OC1=NC(CF)CC1=S >> OC1=C(S)CC(CF)=N1  308 ± 3  32 ± 3
OC1=NC(CF)CC1=S >> C/C(CF)=N\C(O)=C=S  429 ± 3  157 ± 3
CC/C(CF)=C(/C)F >> C=C(F)C(=C)CC.F  246 ± 3  43 ± 2
CC/C(CF)=C(/C)F >> C=C=C(CC)CF.F  302 ± 2  112 ± 2